Calculated relative energies of isomers, kJ/mol (gas phase, no zero-point energy; best shapes found; from a machine-learned potential, ±3 kJ/mol)

isomer,energy
CC(=O)NCC(=N)CN,0
CC1=NCC(N)(CN)O1,10
CC(=O)NC/C(N)=C\N,13
C/C(O)=N\CC(=N)CN,64
CC(=O)NCC1(N)CN1,65
CC1(O)NC/C(=C\N)N1,69
C=C(O)NCC(=N)CN,108

isomer,energy
CC#CNC(N)=O,0
CC=C=NC(=N)O,46
CC#CNC(=N)O,64
Cc1[c-][nH+]c(O)[nH]1,118